Isomers by computed energy, kcal/mol (gas phase, no zero-point energy; best shapes found; from a machine-learned potential, ±0.6 kcal/mol)

| isomer | energy |
|---|---|
| CC1=C(N)C(C)(O)OC1 | 0 |
| C=C(C)C(N)(O)C(C)=O | 3 |
| C=C(C)C(=N)C(C)(O)O | 7 |
| C=C(C)[C@@]1(N)O[C@]1(C)O | 20 |